Calculated relative energies of isomers, kcal/mol (electronic energies, gas phase; best shapes found; ±0.8 kcal/mol)

| isomer | energy |
|---|---|
| CC/C=C(\Br)CC(C)(O)C=O | 0.0 |
| CC/C=C(/Br)CC(C)(O)C=O | 2.0 |
| C=C(Br)C(CC)O/C=C(/C)O | 17.6 |